[1,3] shift of a group: 17 computed examples (electronic energies, gas phase; closed-shell steps only)

(barrier, reaction energy; kcal/mol)
CSCOC(=S)P(C)F>>CSCSC(=O)P(C)F  34.7 ± 0.6  -11.6 ± 0.6
CO/C(N)=C(\Cl)CC(=N)Cl>>CC(Cl)(CC(=N)Cl)C(N)=O  64.8 ± 0.7  -36.3 ± 0.7
C[C@@H]1CO[C@](C)(N=S)O1>>CC1=NSOC(C)CO1  48.7 ± 2.1  -14.2 ± 2.1
C=C(CC)N(C=N)CC>>C=C(CC)/N=C/NCC  72.0 ± 0.7  -0.7 ± 0.6
C[C@@]1(F)CC2=C[C@@]1(N)SC2>>C[C@@]1(F)C[C@@]2(C=C1N)CS2  0.8 ± 2.1  -63.0 ± 2.1
C=C(C(=O)F)C1CC1>>O=C=C(CF)C1CC1  64.9 ± 0.6  +20.6 ± 0.6
CC1NC(=O)C2=C1C2>>C/C=C1\CC12NC2=O  53.8 ± 0.6  +12.8 ± 0.6
CC1C=C(OC(=S)Br)OC1>>C[C@@H]1COC(=O)[C@H]1C(=S)Br  40.0 ± 0.7  -31.5 ± 0.7
CC[C@@H]1O[C@@H](OC)N=C1CO>>CC/C=C(\CO)N1OC1OC  92.0 ± 2.1  +64.6 ± 0.8
COC(=N)C(=O)OO>>CNC(=O)C(=O)OO  57.8 ± 0.6  -17.1 ± 0.6
NC1NC1=S>>N=C1SC1N  6.2 ± 0.4  -14.6 ± 0.3
N#C/C(S)=C1/O[SiH2]OS1>>N#CC1(S)O[SiH2]OC1=S  58.9 ± 2.1  -9.0 ± 0.6
CC(=O)/C=C(\[O-])CC=O>>C=C([O-])C(C=O)C(C)=O  36.5 ± 0.4  +17.1 ± 0.4
C=CCC(C)(Br)N=C=CC>>C=CCC(=C\C)/N=C(/C)Br  68.8 ± 2.2  -10.9 ± 0.7
CNC(C)(F)SCOC>>COC[NH+](C)C(C)(F)[S-]  54.3 ± 0.6  +17.6 ± 0.6
C=CC(P)CS>>PC/C=C\CS  51.0 ± 0.4  -0.8 ± 0.4
F[C@@H]1S[C@@H](C(=S)Cl)[C@H]1Br>>F[C@@H]1SSC(Cl)=C[C@H]1Br  43.5 ± 2.1  -13.2 ± 0.6